Computed reactions, easiest found (electronic energies, gas phase; relative to separate molecules; machine-learned potential)

C=C/C=C/C(=O)OC.C=CO
  COC(=O)/C=C/C(C)CC=O   reaction energy -119 ± 2 kJ/mol, Ea = 122 ± 2 kJ/mol  (addition)


C=C/C=C/SC.C=CO
  CS[C@@H]1C=CCC[C@H]1O   reaction energy -161 ± 3 kJ/mol, Ea = 101 ± 3 kJ/mol  ([4+2] cycloaddition)
  CS[C@@H]1C=CCC[C@@H]1O   reaction energy -169 ± 3 kJ/mol, Ea = 104 ± 3 kJ/mol  ([4+2] cycloaddition)
  CS[C@@H]1C=CC[C@H](O)C1   reaction energy -162 ± 3 kJ/mol, Ea = 117 ± 3 kJ/mol  ([4+2] cycloaddition)


C=C/C=C\NC(C)=O.C=CO
  C=CCC(CC=O)NC(C)=O   reaction energy -111 ± 3 kJ/mol, Ea = 128 ± 3 kJ/mol  (addition)
  C=COC(C=C)CNC(C)=O   reaction energy -39 ± 3 kJ/mol, Ea = 252 ± 3 kJ/mol  (addition)


C=C/C=C\F.C=CO
  O[C@@H]1CC=C[C@@H](F)C1   reaction energy -178 ± 2 kJ/mol, Ea = 119 ± 2 kJ/mol  ([4+2] cycloaddition)
  O=CCCC/C=C\F   reaction energy -122 ± 2 kJ/mol, Ea = 124 ± 2 kJ/mol  (addition)
  C=CCC(F)CC=O   reaction energy -123 ± 2 kJ/mol, Ea = 136 ± 2 kJ/mol  (addition)
  C=CC(CF)CC=O   reaction energy -118 ± 2 kJ/mol, Ea = 150 ± 2 kJ/mol  (addition)


C=C/C=C\CCl.C=CO
  O[C@@H]1CC=C[C@H](CCl)C1   reaction energy -180 ± 3 kJ/mol, Ea = 123 ± 3 kJ/mol  ([4+2] cycloaddition)


C=C/C=C/CO.C=CO
  OC[C@@H]1C=CC[C@@H](O)C1   reaction energy -173 ± 2 kJ/mol, Ea = 112 ± 2 kJ/mol  ([4+2] cycloaddition)
  CC(/C=C/CO)CC=O   reaction energy -123 ± 2 kJ/mol, Ea = 122 ± 2 kJ/mol  (addition)
  C=CC(CC=O)CCO   reaction energy -113 ± 2 kJ/mol, Ea = 126 ± 2 kJ/mol  (addition)
  O=CCCC/C=C/CO   reaction energy -119 ± 2 kJ/mol, Ea = 126 ± 2 kJ/mol  (addition)
  C=C[C@@H](/C=C/O)[C@@H](C)O   reaction energy -94 ± 2 kJ/mol, Ea = 174 ± 2 kJ/mol  (addition)


C#CC/C=C\C=C.C=CO
  C=C/C=C\C/C=C/CC=O   reaction energy -187 ± 2 kJ/mol, Ea = 127 ± 2 kJ/mol  (addition)


C=C/C=C\C(=O)OC.C=CO
  COC(=O)/C=C\C(C)CC=O   reaction energy -123 ± 2 kJ/mol, Ea = 125 ± 2 kJ/mol  (addition)
  C=CC(CC=O)CC(=O)OC   reaction energy -114 ± 2 kJ/mol, Ea = 141 ± 2 kJ/mol  (addition)
  C/C=C/C(/C=C\O)C(=O)OC   reaction energy -87 ± 2 kJ/mol, Ea = 299 ± 2 kJ/mol  (addition)